Easiest reactions found, calculated (electronic energies, gas phase; reactants and products apart; closed-shell steps only; machine-learned potential)

C=C1CC[SiH](C)S1
* C[SiH]1CCC(=S)C1, Ea = 224 ± 2 kJ/mol, energy change 64 ± 2 kJ/mol
* CC1=[S+][Si-](C)CC1, Ea = 250 ± 2 kJ/mol, energy change 168 ± 9 kJ/mol
* C=[SiH]CCC(=C)S, Ea = 319 ± 2 kJ/mol, energy change 272 ± 2 kJ/mol
* C=CCC[Si](C)=S, Ea = 323 ± 2 kJ/mol, energy change 44 ± 2 kJ/mol
* C=C=CC[SiH](C)S, Ea = 348 ± 2 kJ/mol, energy change 118 ± 2 kJ/mol
* C[Si@H]1S[C@@]2(C)C[C@@H]12, Ea = 351 ± 9 kJ/mol, energy change 79 ± 2 kJ/mol
* C#CCC[SiH](C)S, Ea = 355 ± 2 kJ/mol, energy change 129 ± 2 kJ/mol
* C[SiH]1CCC=CS1, Ea = 442 ± 2 kJ/mol, energy change 5 ± 2 kJ/mol

CCC(=N)C(=C=C=O)OC
* CCC1=NC1(C=C=O)OC, Ea = 185 ± 9 kJ/mol, energy change 71 ± 3 kJ/mol
* CCC#N.COC#CC=O, Ea = 249 ± 3 kJ/mol, energy change 120 ± 3 kJ/mol
* C=O.CCC(=N)C#CC=O, Ea = 255 ± 3 kJ/mol, energy change 117 ± 3 kJ/mol
* C=O.CCC(N)=C=C=C=O, Ea = 319 ± 3 kJ/mol, energy change 151 ± 3 kJ/mol
* C=O.CCC(=N)C=C=C=O, Ea = 344 ± 3 kJ/mol, energy change 100 ± 3 kJ/mol
* CC=C=N.COC#CC=O, Ea = 371 ± 3 kJ/mol, energy change 234 ± 3 kJ/mol
* CCC#N.COC=C=C=O, Ea = 444 ± 3 kJ/mol, energy change 38 ± 3 kJ/mol
* CC.COC(=C=C=O)C#N, Ea = 466 ± 3 kJ/mol, energy change 61 ± 3 kJ/mol

C#CC(=O)C=C.OCCC1[BH2-][NH2+]1
* C=C=C(C=C)O[BH-]1[NH2+]C1CCO, Ea = 192 ± 4 kJ/mol, energy change -171 ± 4 kJ/mol
* C=CC(=O)C(=C)OCCC1[BH2-][NH2+]1, Ea = 207 ± 4 kJ/mol, energy change -138 ± 4 kJ/mol

C=C[Si@H](CN)[C@@H](C)C(C)=N
* CC(=N)[C@H](C)[Si@@H]1CCNC1, Ea = 211 ± 3 kJ/mol, energy change -48 ± 3 kJ/mol

NC1(C=S)NCOCO1
* N/C(=C/S)NCOC=O, Ea = 127 ± 3 kJ/mol, energy change -82 ± 3 kJ/mol
* N=C(C=S)NCOCO, Ea = 150 ± 3 kJ/mol, energy change -15 ± 3 kJ/mol
* N[C@]12OCOCN1[C@@H]2S, Ea = 256 ± 9 kJ/mol, energy change 52 ± 3 kJ/mol
* C=NC(N)(C=S)OCO, Ea = 272 ± 3 kJ/mol, energy change 42 ± 3 kJ/mol

C=C1CCOC=C1SS
* CC1=C(S[S-])C=[O+]CC1, Ea = 128 ± 3 kJ/mol, energy change 103 ± 9 kJ/mol
* [S-]C1=C(CS)CC[O+]=C1, Ea = 210 ± 9 kJ/mol, energy change 112 ± 9 kJ/mol
* C=C1CCOCC1=S=S, Ea = 233 ± 9 kJ/mol, energy change 45 ± 3 kJ/mol
* C=CC(=C)C(C=O)SS, Ea = 327 ± 3 kJ/mol, energy change 50 ± 3 kJ/mol

CC#C[C@]1(C)O[C@@H]1C(C)=N
* CC1=C=C(C)OC=C(C)N1, Ea = 166 ± 3 kJ/mol, energy change 3 ± 3 kJ/mol
* CC#C/C(C)=[O+]/[CH-]C(C)=N, Ea = 194 ± 9 kJ/mol, energy change 142 ± 9 kJ/mol
* CC#CC(C)(C=O)C(C)=N, Ea = 216 ± 9 kJ/mol, energy change -68 ± 3 kJ/mol
* CC#CC(C)C(=O)C(C)=N, Ea = 222 ± 9 kJ/mol, energy change -85 ± 3 kJ/mol
* C=C=C=C(C)C(O)C(C)=N, Ea = 263 ± 3 kJ/mol, energy change -10 ± 3 kJ/mol

C=CCCC1=[S+][BH2-]1
* C=CC[S+]1[BH2-]C1=C, Ea = 114 ± 2 kJ/mol, energy change 24 ± 2 kJ/mol
* C=CCCC1BS1, Ea = 119 ± 2 kJ/mol, energy change -76 ± 2 kJ/mol
* BC1=CCC(C)S1, Ea = 233 ± 2 kJ/mol, energy change -85 ± 2 kJ/mol
* B/C(S)=C\CC=C, Ea = 256 ± 2 kJ/mol, energy change 20 ± 2 kJ/mol

NOCC(Cl)=C1CCC1
* C=C(Cl)C1CCC1.N=O, Ea = 197 ± 3 kJ/mol, energy change 95 ± 3 kJ/mol
* CCCC1=C(Cl)CON1, Ea = 354 ± 9 kJ/mol, energy change -79 ± 3 kJ/mol

C=C1COC(N)C=C1CN
* C=C(CO)/C(=C\C=N)CN, Ea = 253 ± 3 kJ/mol, energy change 63 ± 3 kJ/mol
* C=C1CO[C@H](N)[C@@H]2[NH2+]C[C-]12, Ea = 282 ± 3 kJ/mol, energy change 278 ± 3 kJ/mol
* CC1=C(CN)C=C(N)OC1, Ea = 285 ± 3 kJ/mol, energy change -24 ± 3 kJ/mol
* C[C@]12CO[C@H](C=C1CN)N2, Ea = 355 ± 3 kJ/mol, energy change 19 ± 3 kJ/mol
* C=C1CO[C@H]2N[C@H]2[C@@H]1CN, Ea = 356 ± 3 kJ/mol, energy change 95 ± 3 kJ/mol

C#C/C(=C/C)C1CN1C=C
* C#CC(/C=C/N=C\C)=C/C, Ea = 176 ± 9 kJ/mol, energy change -89 ± 3 kJ/mol
* C#C/C(=C/C)C(=C)/N=C\C, Ea = 228 ± 3 kJ/mol, energy change -74 ± 3 kJ/mol
* C#C/C(=C\CN=C=C)CC, Ea = 266 ± 3 kJ/mol, energy change -40 ± 3 kJ/mol

C[C@H]1C[C@@]2(C)OC(C)(C)C[C@@H]12
* C=CC.CC1=CCC(C)(C)O1, Ea = 349 ± 9 kJ/mol, energy change 77 ± 2 kJ/mol